Computed reactions, easiest found (gas phase, electronic energies; reactants and products apart; closed-shell steps only; from a machine-learned potential, ±3 kJ/mol)

product, barrier, reaction energy (kJ/mol)

Start: COC(=O)CF.c1c[nH]cn1
CO[C@@](O)(CF)[C@@H]1C=NC=N1	180	+60  (addition)
CO[C@@](O)(CF)[C@H]1C=NC=N1	190	+64  (addition)
COC(O)(CF)n1ccnc1	213	-3  (addition)
CO/C(=C/F)OC1CNC=N1	242	+140  (addition)
CO/C(=C\F)OC1CNC=N1	244	+139  (addition)

Start: CC(=O)OCB(O)O.NO
CC(O)(NO)OCB(O)O	182	+8  (addition)
CC(O)(ON)OCB(O)O	184	+19  (addition)
CC(=O)ON.OCB(O)O	207	+6

Start: CC(C)(C)COC(=O)CP(=O)(O)O
CC(C)(C)CO/C(O)=C/P(=O)(O)O	216	+63
CC(C)(C)COC(=O)C=P(O)(O)O	238	+122  ([1,3] hydrogen shift)
CC(C)(C)COP1(O)(O)CC(=O)O1	305	+95